Calculated reactions (gas phase, no zero-point energy; relative to separate molecules; closed-shell steps only; machine-learned potential)

C/[C:2](O)=[C:3](/P)Br.Cl[C@]1([OH:1])[C@@H]2NN21 → C[C@@:2](O)([O:1][C@@]1(Cl)[C@@H]2NN21)[C@H:3](P)Br (addition): broken O1–H4; formed O1–C2, H4–C3; activation energy 153 ± 4 kJ/mol

FCOC(F)[NH2:1].F[C@H]1N[C@@H]1[N:2]=[S:3] → FCO[C@@H](F)[NH:1][S:3][NH:2][C@H]1N[C@@H]1F (addition): broken N1–H4; formed N1–S3, H4–N2; activation energy 127 ± 9 kJ/mol

C[C@@H:1]1[CH2:2][C@H:3]1P(F)/C(F)=C/F → C[C:1](=[CH2:2])[CH2:3]P(F)/C(F)=C/F (rearrangement): broken C1–H4, C2–C3; formed C3–H4; activation energy 280 ± 3 kJ/mol

C[C@@H:1]1[CH2:2][C@H:3]1P(F)/C(F)=C/F → C[CH2:1]/[CH:2]=[CH:3]/P(F)/C(F)=C/F (rearrangement): broken C1–C3, C2–H4; formed C1–H4; activation energy 280 ± 9 kJ/mol

C[C@H:1]1C[C@@H:2]1[P:3](F)/C(F)=[CH:4]/F → C[C:1]1=[CH:2]C1.F/C(=[P:3]/F)[CH2:4]F (fragmentation): broken C1–H5, C2–P3; formed C4–H5; activation energy 296 ± 3 kJ/mol

C[C@H]1[CH2:1][C@@H:2]1[P:3](F)/C(F)=[CH:4]/F → CC1[CH:1]=[CH:2]1.F/C(=[P:3]/F)[CH2:4]F (fragmentation): broken C1–H5, C2–P3; formed C4–H5; activation energy 311 ± 3 kJ/mol

C[C@H]1C[C@@H:1]1P(F)/[C:2](F)=[CH:3]/F → C[C@H]1C[C@@:1]12P(F)[C@:2]2(F)[CH2:3]F (rearrangement): broken C1–H4; formed C1–C2, C3–H4; activation energy 319 ± 3 kJ/mol

C[C@:1]1([F:2])N=CN[PH:3][C@H:4]1[OH:5] → C[C:1]1([CH:4]=[O:5])N=CN[PH:3]1.[FH:2] (loss of hydrogen fluoride): broken C1–F2, P3–C4, O5–H6; formed C1–P3, F2–H6; activation energy 148 ± 3 kJ/mol

C[C@:1]1([F:2])N=C[NH:3]P[C@H]1O → C[C:1]1=NC=[N:3]PC1O.[FH:2] (loss of hydrogen fluoride): broken C1–F2, N3–H4; formed F2–H4; activation energy 215 ± 3 kJ/mol

C[C@]1(F)N=CN[PH:1][C@H:2]1[OH:3] → CC1(F)N=CN[P:1]=[CH:2]1.[OH2:3] (loss of water): broken P1–H4, C2–O3; formed O3–H4; activation energy 242 ± 3 kJ/mol

C[C@:1]1(F)N=C[NH:2][PH:3][C@H:4]1O → C/[C:1](F)=N/C=[NH:2].O[CH:4]=[PH:3] (retro-[4+2] cycloaddition): broken C1–C4, N2–P3; activation energy 265 ± 3 kJ/mol

CC1=N[C@H:2]2C[C@@:3]2(C)C1=[CH2:1] → CC1=C2[CH2:1][C:3]2(C)C[CH:2]=N1 ([1,5] shift of a group): broken C2–C3; formed C1–C3; activation energy 207 ± 3 kJ/mol

C=C1C(C)=N[C@H:1]2[CH2:2][C@@:3]12C → C=C1C(C)=N[C:1]([CH3:2])=[C:3]1C (rearrangement): broken C1–H4, C2–C3; formed C2–H4; activation energy 240 ± 9 kJ/mol

C=C1[C:1](C)=N[C@@H:2]2[CH2:3][C@:4]12C → C=C1[CH:1](C)N=[CH:2][CH:3]=[C:4]1C (rearrangement): broken C2–C4, C3–H5; formed C1–H5; activation energy 263 ± 3 kJ/mol

C=[C:1]1C(C)=N[C@H:2]2[CH2:3][C@@:4]12C → C=[C:1]=C(C)/N=[CH:2]\[C:4](C)=[CH2:3] (rearrangement): broken C1–C4, C2–C3; activation energy 272 ± 3 kJ/mol

C=C1[C:1](C)=N[C@H:2]2C[C@@:3]12[CH3:4] → C=C1[CH:1](C)N=[CH:2]C[C:3]1=[CH2:4] (rearrangement): broken C2–C3, C4–H5; formed C1–H5; activation energy 303 ± 3 kJ/mol

C=C1C([CH3:1])=N[C@H:2]2[C@]1(C)[CH2:3]2 → C=C1C(=[CH2:1])N=[CH:2]C1(C)[CH3:3] (rearrangement): broken C1–H4, C2–C3; formed C3–H4; activation energy 311 ± 9 kJ/mol

C/C=C(\P)[C:1](CC)([CH3:2])[F:3] → C/C=C(\P)[C:1](CC)=[CH2:2].[FH:3] (loss of hydrogen fluoride): broken C1–F3, C2–H4; formed F3–H4; activation energy 234 ± 3 kJ/mol

C/C=C(\P)[C:1](C)([F:2])[CH2:3]C → C/C=C(P)/[C:1](C)=[CH:3]\C.[FH:2] (loss of hydrogen fluoride): broken C1–F2, C3–H4; formed F2–H4; activation energy 245 ± 3 kJ/mol

C/[CH:1]=C(\P)[C:2](C)(F)[CH2:3][CH3:4] → C[CH2:1]/C(P)=[C:2](/C)F.[CH2:3]=[CH2:4] (loss of ethylene): broken C2–C3, C4–H5; formed C1–H5; activation energy 254 ± 3 kJ/mol

C/[CH:1]=C(\P)[C:2](C)(F)[CH2:3][CH3:4] → C[CH2:1]/C(P)=[C:2](\C)F.[CH2:3]=[CH2:4] (loss of ethylene): broken C2–C3, C4–H5; formed C1–H5; activation energy 258 ± 3 kJ/mol

CCC(C)(F)/C(=[CH:1]/C)[PH2:2] → CCC(C)(F)C([CH2:1]C)=[PH:2] ([1,3] hydrogen shift): broken P2–H3; formed C1–H3; activation energy 259 ± 3 kJ/mol

CC(F)(C[CH3:3])/[C:2](P)=[CH:1]/C → C[C@]1(F)C[CH2:3][C@H:1](C)[C@H:2]1P (rearrangement): broken C3–H4; formed C1–C3, C2–H4; activation energy 403 ± 3 kJ/mol

PO[C@H]1CO[C@@:1]2([Cl:2])[NH:3][N:4]12 → POC1CO[C:1]([NH:3][Cl:2])=[N:4]1 (rearrangement): broken C1–Cl2, N3–N4; formed Cl2–N3; activation energy 178 ± 10 kJ/mol

Cl[C@@]12OC[C@H](O[PH2:1])[N:3]1[NH:2]2 → ClC12OCC3O[PH2:1]([NH:2]1)[N:3]32 (rearrangement): broken N2–N3; formed P1–N2, P1–N3; activation energy 181 ± 9 kJ/mol

PO[C@H]1C[O:1][C@:2]2(Cl)N1[NH:3]2 → POC(C[OH:1])N1[C:2](Cl)=[N:3]1 (rearrangement): broken O1–C2, N3–H4; formed O1–H4; activation energy 282 ± 3 kJ/mol

C[C:1](/C=C/CO)([NH2:2])[NH2:3] → C[C:1](/C=C/CO)=[NH:3].[NH3:2] (loss of ammonia): broken C1–N2, N3–H4; formed N2–H4; activation energy 237 ± 2 kJ/mol

CC(N)(N)/[CH:1]=[CH:2]/C[OH:3] → CC(N)(N)[CH2:1][CH:2]1C[O:3]1 (rearrangement): broken O3–H4; formed C1–H4, C2–O3; activation energy 305 ± 2 kJ/mol

C[C:1](N)(/C=C/[CH2:3]O)[NH2:2] → C/[C:1](N)=C/C=[CH:3]/O.[NH3:2] (loss of ammonia): broken C1–N2, C3–H4; formed N2–H4; activation energy 320 ± 2 kJ/mol

C[C:1](N)([NH2:2])/[CH:3]=C/CO → C[C:1](N)=[NH:2].OCC=[CH2:3] (fragmentation): broken C1–C3, N2–H4; formed C3–H4; activation energy 328 ± 3 kJ/mol

N[C:2](/C=C/CO)([CH3:1])[NH2:3] → N[C:2](/C=C/CO)=[NH:3].[CH4:1] (loss of methane): broken C1–C2, N3–H4; formed C1–H4; activation energy 391 ± 2 kJ/mol